Calculated reaction path (gas phase, no zero-point energy; ±1.9 kJ/mol)

N/N=C\C(F)F → F.N=N/C=C\F (loss of hydrogen fluoride)

Reactant (Å):
C 0.35 -0.46 0.78
N 0.84 0.72 0.78
N 0.45 1.62 -0.16
C -0.62 -1.01 -0.22
F -1.81 -0.35 -0.17
F -0.16 -0.85 -1.50
H 0.66 -1.11 1.58
H 0.11 1.26 -1.04
H 1.12 2.36 -0.24
H -0.82 -2.07 -0.07

Transition state (Å), 183 kJ/mol above it:
C 0.33 -0.51 0.87
N 0.80 0.76 0.86
N 0.52 1.39 -0.22
C -0.71 -0.92 0.07
F -1.77 -0.16 -0.12
F -0.07 -0.35 -1.75
H 0.87 -1.22 1.47
H 0.18 0.73 -1.11
H 0.88 2.34 -0.23
H -0.92 -1.97 -0.09

Product (Å), at 67 kJ/mol:
C 0.35 -0.60 0.92
N 0.76 0.75 0.92
N 0.56 1.36 -0.15
C -0.81 -1.05 0.45
F -1.71 -0.28 -0.14
F 0.07 0.26 -2.57
H 0.99 -1.27 1.47
H 0.17 0.67 -1.73
H 0.86 2.33 -0.00
H -1.14 -2.08 0.57

Bond lengths, start to saddle to product (Å; atoms in order): N3–H8 1.01, 1.16, 1.77; C4–F6 1.37, 2.01, 3.41; F6–H8 2.17, 1.28, 0.94